Lowest calculated barriers found (gas phase, no zero-point energy; ±0.6 kcal/mol)

**NC1(C#CF)NC1=S**

| product | barrier (kcal/mol) | reaction energy (kcal/mol) |
|---|---|---|
| N=C([S-])C(=[NH2+])C#CF | 4.6 | -15.5 |
| N=C1SC1(N)C#CF | 5.3 | -13.9 |